Computed reactions and their energies (electronic energies, gas phase; reactants and products apart; from a machine-learned potential)

{
  "reactant": "C=CC(=O)CO.FN1C2N=P21F",
  "reactions_kcal_mol": [
    {
      "product": "OCC1=CCN2C(O1)N(F)P2F",
      "reaction_energy": -20.0,
      "error": 0.9
    },
    {
      "product": "OC/C(O)=C/CC12N=P1(F)N2F",
      "reaction_energy": -22.6,
      "error": 0.8,
      "type": "addition"
    },
    {
      "product": "O=C(CO)[C@@H]1C[C@@H](/N=P\\F)N1F",
      "reaction_energy": -16.9,
      "error": 0.9
    }
  ]
}
{
  "reactant": "BrC#CC1=NS[C]1",
  "reactions_kcal_mol": [
    {
      "product": "S=C1N=C1C#CBr",
      "reaction_energy": -55.2,
      "error": 0.5,
      "type": "[1,2] shift of a group"
    },
    {
      "product": "S=NC#CC#CBr",
      "reaction_energy": -35.6,
      "error": 2.1
    }
  ]
}
{
  "reactant": "CCC1=NCC1=O",
  "reactions_kcal_mol": [
    {
      "product": "C=NC(=C=O)CC",
      "reaction_energy": 8.4,
      "error": 0.5,
      "type": "ring opening"
    },
    {
      "product": "C/C=C1/N2CC12O",
      "reaction_energy": 43.1,
      "error": 0.5
    },
    {
      "product": "C/C=C1/NCC1=O",
      "reaction_energy": 3.4,
      "error": 0.5,
      "type": "[1,3] hydrogen shift"
    },
    {
      "product": "C/C=C1\\NCC1=O",
      "reaction_energy": 2.9,
      "error": 0.5,
      "type": "[1,3] hydrogen shift"
    },
    {
      "product": "CCC1=NC1C=O",
      "reaction_energy": 13.4,
      "error": 0.5
    },
    {
      "product": "CCC1=NC=C1O",
      "reaction_energy": 44.3,
      "error": 0.5,
      "type": "[1,3] hydrogen shift"
    }
  ]
}
{
  "reactant": "C=C1CCNC1SC",
  "reactions_kcal_mol": [
    {
      "product": "C=S.CC1=CNCC1",
      "reaction_energy": 23.8,
      "error": 0.6
    },
    {
      "product": "CSCC1=CNCC1",
      "reaction_energy": -1.6,
      "error": 0.6,
      "type": "[1,3] shift of a group"
    },
    {
      "product": "C=C1C=NCC1.CS",
      "reaction_energy": 12.9,
      "error": 0.6,
      "type": "loss of methanethiol"
    },
    {
      "product": "C=C1[CH-]C[NH2+]C1SC",
      "reaction_energy": 57.6,
      "error": 0.6,
      "type": "hydrogen shift"
    },
    {
      "product": "C=NC(SC)C(=C)C",
      "reaction_energy": 13.3,
      "error": 0.6
    },
    {
      "product": "CS[C@@H]1N2CC[C@]12C",
      "reaction_energy": 27.2,
      "error": 0.6
    }
  ]
}